CN(C)CC(N)=O with 6 partners: lowest calculated barriers found (electronic energies, gas phase; reactants and products apart; closed-shell steps only; ±0.03 eV)

| partner | products | barrier (eV) | reaction energy (eV) |
|---|---|---|---|
| phosphaethene | CPOC(=N)CN(C)C | 0.77 | -0.92 |
| hydrogen fluoride | CN(C)CC(N)(O)F | 1.00 | 0.05 |
| vinyl alcohol | C=COC(=O)CN(C)C.N | 1.56 | 0.22 |
| methanol | COC(N)(O)CN(C)C | 1.62 | 0.13 |
| phosphine | CN(C)CC(N)(O)P | 2.40 | 0.30 |
| methyl vinyl ether | COCCO/C(N)=C/N(C)C | 2.52 | 0.69 |